Calculated reactions (electronic energies, gas phase; reactants and products apart; machine-learned potential, ±3 kJ/mol)

C(=C1/CO1)/[OH:1].CO[SiH2:2]N → CO[SiH:2](N)[O:1]/C=C1\CO1.[H:3][H:4] (exchange): broken O1–H3, Si2–H4; formed O1–Si2, H3–H4; energy change -102 kJ/mol   barrier 131 kJ/mol

CO[SiH2:3]N.O/C=[C:1]1\C[O:2]1 → CO[SiH:3](N)[O:2]C/[CH:1]=C\O (two become one): broken C1–O2, Si3–H4; formed C1–H4, O2–Si3; energy change -350 kJ/mol   barrier 178 kJ/mol

CO[SiH2:3]N.O/[CH:1]=[C:2]1\CO1 → CO[Si@H:3](N)[C@@H:1](O)[C@@H:2]1CO1 (addition): broken Si3–H4; formed C1–Si3, C2–H4; energy change -178 kJ/mol   barrier 205 kJ/mol